Calculated reactions, lowest barriers found (gas phase, electronic energies; products apart; closed-shell steps only)

C[C@H]1C=C([C@H]2C[C@@H]2C)O1
* C/C=C/C(=O)[C@H]1C[C@@H]1C, barrier 24.6 ± 0.4 kcal/mol   ΔE = -27.7 ± 0.4 kcal/mol  (ring opening)

* * *

COC/C(Cl)=C/Br
* C=C(Cl)CBr.C=O, barrier 51.8 ± 0.5 kcal/mol   ΔE = +7.6 ± 0.5 kcal/mol  (loss of formaldehyde)

* * *

CC/C(C=C(C)C)=C(\C)O
* CC/C(=C\C(C)C)C(C)=O, barrier 57.1 ± 0.4 kcal/mol   ΔE = -8.9 ± 0.4 kcal/mol  ([1,5] hydrogen shift)

* * *

N#Cc1soc(=O)c1O
* N#CC(=S)C(=O)C(=O)O, barrier 44.2 ± 2.1 kcal/mol   ΔE = +5.0 ± 0.7 kcal/mol

* * *

C=CCC(C)OCN=O
* C=CCC(C)=O.C=NO, barrier 41.5 ± 0.6 kcal/mol   ΔE = -13.4 ± 0.6 kcal/mol
* C=CCC(C)O/C=N/O, barrier 59.5 ± 0.6 kcal/mol   ΔE = -22.1 ± 0.6 kcal/mol  ([1,3] hydrogen shift)

* * *

C=C(C)c1ncoc1N
* CC(C)=C1N=COC1=N, barrier 31.1 ± 0.6 kcal/mol   ΔE = -2.5 ± 0.6 kcal/mol  ([1,5] hydrogen shift)
* C=C(C)[C@]12N=CO[C@H]1N2, barrier 76.0 ± 0.6 kcal/mol   ΔE = +28.7 ± 0.6 kcal/mol
* C=C(C)C1N=COC1=N, barrier 83.8 ± 0.6 kcal/mol   ΔE = +6.9 ± 0.6 kcal/mol  ([1,3] hydrogen shift)
* C.C=C=C1N=COC1=N, barrier 89.5 ± 0.6 kcal/mol   ΔE = +38.9 ± 0.7 kcal/mol  (loss of methane)
* C=C(C)C1=NCOC1=N, barrier 96.7 ± 0.7 kcal/mol   ΔE = +3.2 ± 0.6 kcal/mol  ([1,5] hydrogen shift)